Substitution at carbon: 4 computed examples (gas phase, no zero-point energy; relative to the pair in contact; products in contact; ±0.8 kcal/mol)

barrier, reaction energy in kcal/mol
C=[N+]([O-])[O-].CC(=O)CC(C)Br>>C=[N+]([O-])OC(C)CC(C)=O.[Br-]  17  -13
C=C[N+](=O)[O-].C=[N+]([O-])[O-]>>C=CC[N+](=O)[O-].O=N[O-]  20  -21
C=[N+]([O-])[O-].CC(=O)CC(C)Br>>CC(=O)CC(C)C[N+](=O)[O-].[Br-]  22  -40
C=C[N+](=O)[O-].C=[N+]([O-])[O-]>>C=CO[N+](=C)[O-].O=N[O-]  44  9